Computed reactions and barriers (gas phase, no zero-point energy; ±3 kJ/mol)

CCO[C@@:1]1(CC)[CH2:2][C@H:3]1[Br:4]>>CCO[C:1](CC)([CH:3]=[CH2:2])[Br:4]
broken C1–C2, C3–Br4; formed C1–Br4
ΔE = -44 kJ/mol; activation energy 176 kJ/mol